Isomers, calculated energies in kcal/mol (gas phase, no zero-point energy; best shapes found; from a machine-learned potential)

CC(N)(O)C(=O)O  0.0
CC1(N)OC1(O)O  28.4 ± 0.5
CC1(O)NC1(O)O  35.7 ± 0.5

---

C/C=N/CCC(=N)Cl  0.0
CCN1CCC(Cl)=N1  11.1 ± 0.6
CC/N=N/C1(Cl)CC1  35.5 ± 0.6
CC[NH+]1CC=C(Cl)[N-]1  46.2 ± 0.6

---

CS(=O)CC(N)(O)C(F)(F)F  0.0
C[S+](O)[CH-]C(N)(O)C(F)(F)F  28.4 ± 0.8
[CH2-][S+](O)CC(N)(O)C(F)(F)F  31.0 ± 0.8

---

C#CC(C)(C)C=C=O  0.0
CC1=CC1(C)C=C=O  13.8 ± 0.3
C#CC(C)(C)C#CO  31.5 ± 0.3
C#COC=C=C(C)C  38.7 ± 0.3

---

CC1=NOC(/C=N/F)O1  0.0
CC1=NOC(F)C=NO1  5.3 ± 0.6
Cc1noccn(F)o1  53.7 ± 0.6

---

CO/C=C1/OC(=O)CC1=O  0.0
COC#CC(=O)CC(=O)O  24.9 ± 0.4
CO[C]C1OC(=O)CC1=O  42.1 ± 0.4